Calculated start, saddle point and product (electronic energies, gas phase; machine-learned potential, ±0.8 kcal/mol)

CNC1(F)CCO/C1=N\OC → C/N=C1\CCO\C1=N/OC.F (loss of hydrogen fluoride)

22
reactant, positions in Å
C 1.216 2.389 -1.250
N 1.042 1.062 -0.675
C -0.227 0.792 -0.153
F -1.265 1.025 -1.107
C -0.635 1.557 1.096
C -1.663 0.612 1.703
O -1.204 -0.716 1.368
C -0.397 -0.636 0.296
N 0.171 -1.600 -0.302
O -0.155 -2.828 0.273
C 0.524 -3.839 -0.450
H 1.047 3.140 -0.480
H 2.242 2.487 -1.591
H 0.542 2.589 -2.084
H 1.319 0.321 -1.305
H 0.232 1.656 1.744
H -1.045 2.536 0.864
H -2.648 0.754 1.264
H -1.727 0.664 2.784
H 1.603 -3.708 -0.376
H 0.230 -4.776 0.013
H 0.224 -3.829 -1.498

22
transition state, 44.5 kcal/mol above the reactant
C 1.278 2.427 -1.038
N 1.046 1.054 -0.629
C 0.148 0.722 0.216
F -0.660 0.745 -2.170
C -0.713 1.614 1.032
C -1.501 0.620 1.891
O -1.311 -0.687 1.311
C -0.285 -0.647 0.443
N 0.280 -1.634 -0.136
O -0.293 -2.831 0.216
C 0.278 -3.853 -0.597
H 1.168 3.090 -0.186
H 2.283 2.511 -1.439
H 0.531 2.625 -1.808
H 1.161 0.351 -1.366
H -0.160 2.345 1.619
H -1.353 2.136 0.318
H -2.567 0.817 1.896
H -1.130 0.586 2.914
H 1.357 -3.886 -0.459
H -0.176 -4.777 -0.256
H 0.040 -3.674 -1.642

22
product, 2.8 kcal/mol relative to the reactant
C 1.131 2.491 -1.008
N 0.787 1.102 -0.774
C -0.034 0.805 0.146
F 2.142 -0.260 -2.617
C -0.772 1.687 1.127
C -1.357 0.675 2.111
O -1.351 -0.605 1.452
C -0.482 -0.574 0.419
N -0.105 -1.577 -0.270
O -0.674 -2.753 0.187
C -0.171 -3.813 -0.619
H 0.861 3.156 -0.188
H 2.199 2.557 -1.196
H 0.622 2.823 -1.914
H 1.594 0.069 -1.919
H -0.117 2.404 1.615
H -1.551 2.238 0.601
H -2.384 0.886 2.392
H -0.747 0.594 3.009
H 0.912 -3.880 -0.524
H -0.641 -4.715 -0.239
H -0.438 -3.656 -1.662

Changing bonds at start, saddle and product (Å; atoms numbered as listed): N2-H15 1.01, 1.02, 1.74; C3-F4 1.43, 2.52, 3.67; F4-H15 2.69, 2.03, 0.95